[1,3] hydrogen shift: 15 computed examples (electronic energies, gas phase; closed-shell steps only; from a machine-learned potential)

barrier, reaction energy in kcal/mol
NC(=S)/C(O)=N\O | NC(=S)C(=O)NO | 40.0 ± 0.5 | -14.9 ± 0.5
O=CNC(=O)F | O=C(F)/N=C/O | 47.1 ± 0.5 | +12.8 ± 0.4
CC1(C)OCC(N)NC1=O | CC1(C)OCC([NH3+])N=C1[O-] | 50.7 ± 0.7 | +43.9 ± 0.7
C=C1N=C(N)NCC1OC | C=C1[N-]C(=N)[NH2+]CC1OC | 52.5 ± 0.7 | +33.8 ± 0.7
C=C(C)CC1CONC1=O | C=C(C)CC1CON=C1O | 53.4 ± 0.7 | +4.6 ± 0.7
C=C1NC(=O)C(=N)C1C=N | C=C1N=C(O)C(=N)C1C=N | 54.3 ± 0.7 | +10.5 ± 0.7
C=C1NCC(Br)SS1 | CC1=NCC(Br)SS1 | 56.2 ± 0.6 | -8.1 ± 0.6
C=C(S)C(F)(C=O)CO | CC(=S)C(F)(C=O)CO | 57.8 ± 0.6 | -2.3 ± 0.6
CCCC(=O)/N=C/CN | CC/C=C([O-])/[NH+]=C/CN | 63.5 ± 0.6 | +27.3 ± 0.6
N#CCC(=O)CC(=O)O | N#CCC(=O)C=C(O)O | 64.0 ± 0.7 | +4.5 ± 0.6
O=CC(=O)CC(=O)O | O=C/C(O)=C\C(=O)O | 67.0 ± 0.4 | -1.4 ± 0.3
C=CNCF | C/C=N/CF | 67.5 ± 0.3 | -3.3 ± 0.4
CCC(=O)CC(=O)O | C/C=C(/O)CC(=O)O | 71.0 ± 0.4 | +10.3 ± 0.3
C=CC1=NCCS1 | C=C=C1NCCS1 | 73.8 ± 0.5 | +28.0 ± 0.5
CCCC/C(=N\C)OCCl | CCC/C=C(/NC)OCCl | 91.6 ± 0.7 | +11.2 ± 0.7